Calculated reactions, lowest barriers found (gas phase, electronic energies; reactants and products apart; machine-learned potential)

reaction, barrier, reaction energy (kcal/mol)
CC(=O)O.O=C=O -> CC(=O)OC(=O)O | 20.4 ± 0.3 | 12.2 ± 0.3
CC(=O)O.O=C=O -> C=C(O)OC(=O)O | 55.4 ± 0.3 | 33.3 ± 0.3
CC(=O)O.O=C=O -> O=C(O)CC(=O)O | 82.9 ± 0.4 | 8.8 ± 0.3
Nc1ccccc1.O=C=O -> N=C1C=CC=CC1C(=O)O | 39.5 ± 0.7 | 30.7 ± 0.7
Nc1ccccc1.O=C=O -> O=C(O)Nc1ccccc1 | 44.3 ± 0.7 | -1.5 ± 0.7
Nc1ccccc1.O=C=O -> N[C@]12C=C[C@H](C=C1)C(=O)O2 | 50.8 ± 0.7 | 42.4 ± 0.7
Nc1ccccc1.O=C=O -> NC1=C[C@@H]2C=C[C@H]1OC2=O | 66.5 ± 0.7 | 45.4 ± 0.7
Nc1ccccc1.O=C=O -> N=C1C=CC=CC1OC=O | 91.4 ± 0.7 | 49.0 ± 0.7
FB(F)F.O=C=O -> O=C(F)OB(F)F | 35.9 ± 0.5 | 23.7 ± 0.5
C=[N+]=[N-].O=C=O -> N#N.O=C1CO1 | 23.4 ± 0.4 | -11.4 ± 0.4
C=[N+]=[N-].O=C=O -> O=C1CN=NO1 | 25.4 ± 0.4 | 19.2 ± 0.4
C=[N+]=[N-].O=C=O -> O=C1N=NCO1 | 44.4 ± 0.4 | 3.5 ± 0.4
C=[N+]=[N-].O=C=O -> [N-]=[N+]=CC(=O)O | 51.5 ± 0.5 | -1.0 ± 0.4
C=[N+]=[N-].O=C=O -> C#[N+]/N=C(/[O-])O | 66.1 ± 0.4 | 35.2 ± 0.4
CBC.O=C=O -> CB(C)OC=O | 16.3 ± 0.4 | -24.4 ± 0.4
CBC.O=C=O -> CBOC(C)=O | 29.7 ± 0.4 | -20.7 ± 0.4
CBC.O=C=O -> CBCC(=O)O | 75.9 ± 0.5 | 4.0 ± 0.4
CCO.O=C=O -> CCOC(=O)O | 42.5 ± 0.2 | -1.1 ± 0.2
CCO.O=C=O -> O=C(O)CCO | 81.0 ± 0.2 | 2.7 ± 0.2
CCO.O=C=O -> CC(O)C(=O)O | 84.2 ± 0.2 | 2.1 ± 0.2
CCO.O=C=O -> O=COCCO | 98.4 ± 0.2 | 19.1 ± 0.2
C#[N+][O-].O=C=O -> O=c1ocno1 | 34.9 ± 0.4 | -17.2 ± 0.4
C#[N+][O-].O=C=O -> O=C(O)C#[N+][O-] | 61.2 ± 0.5 | 10.1 ± 0.4
C#[N+][O-].O=C=O -> C#N.O=C1OO1 | 63.6 ± 0.5 | 46.2 ± 0.4
C#[N+][O-].O=C=O -> O=C1OC=[N+]1[O-] | 73.4 ± 0.4 | 38.8 ± 0.5
NN.O=C=O -> NNC(=O)O | 38.5 ± 0.3 | -5.5 ± 0.3
NN.O=C=O -> N=N.O=CO | 68.5 ± 0.4 | 29.9 ± 0.4